Lowest calculated barriers found (electronic energies, gas phase; relative to the pair in contact; products in contact; ±0.04 eV)

Reactions of C=[N+]([O-])[O-].C[Si](C)(C)c1ccco1
- C=[N+]([O-])O[Si](C)(C)C.[c-]1ccco1: barrier 1.29 eV, ΔE 1.06 eV
- C[N+](=O)[O-].C[Si](C)(C)c1[c-]cco1: barrier 1.39 eV, ΔE 1.37 eV